Computed reactions, easiest found (gas phase, electronic energies; reactants and products apart; from a machine-learned potential, ±0.6 kcal/mol)

Reactions of CN.N#C/C=C/B(O)O

| product | reaction energy (kcal/mol) | barrier (kcal/mol) |
|---|---|---|
| CNC(C#N)CB(O)O | -17.6 | 43.0 |
| CNC(C=C=N)B(O)O | +14.7 | 48.1 |
| C/N=C(N)/C=C/B(O)O | -12.5 | 84.5 |
| N=C(/C=C/B(O)O)CN | -5.2 | 95.6 |


Reactions of BC.CS/C=C/C#N

| product | reaction energy (kcal/mol) | barrier (kcal/mol) |
|---|---|---|
| CBC(C#N)CSC | -29.7 | -1.7 |
| CBC(CC#N)SC | -28.6 | 4.3 |
| B[C@H](C#N)[C@H](C)SC | -20.0 | 18.9 |
| C.[BH2-]=C(C#N)/C=[S+]/C | -12.6 | 24.5 |